Calculated relative energies of isomers, kcal/mol (gas phase, no zero-point energy; best shapes found; machine-learned potential, ±0.4 kcal/mol)

isomer,energy
C=C1C(=C=O)C1C,0.0
C/C=C1\CC1=C=O,0.7
CC1C2=C1C(=O)C2,45.4

isomer,energy
C=C(C(C)=O)C(=O)Cl,0.0
CC(=O)C(=C=O)CCl,3.3
C=C1C(=O)OC1(C)Cl,7.1

isomer,energy
O=C1CCCN1,0.0
CCCN=C=O,10.6
OC1=NCCC1,11.6
OC1=CCCN1,27.1
C=NC1(O)CC1,50.2
O[C@]12C[C@H]1CN2,59.8

isomer,energy
CC1(CO)CCCO1,0.0
C=C(O)COCCC,16.4
C=C(CO)OCCC,17.1
CCCOC1(C)CO1,25.1

isomer,energy
CC(Br)O[Si](O)(O)Br,0.0
O[Si](O)(Br)OCCBr,3.5
C[C@H](Br)[OH+][Si@]([O-])(O)Br,47.9

isomer,energy
CC(=O)C(N)[SiH3],0.0
CC(=N)OC[SiH3],5.0
CC(=N)C(O)[SiH3],6.4
C[C@]1(N)O[C@@H]1[SiH3],20.6
CC(=[NH2+])C(O)[SiH2-],33.7